Partners for C#CC=C: lowest computed barriers found (electronic energies, gas phase; relative to separate molecules)

barrier and reaction energy in kJ/mol
formonitrile oxide → C#CC1CC=NO1   49 ± 2   -173 ± 2
imidazole → C1=CC[C@@H]2N=CN[C@@H]2C=1   152 ± 3   1 ± 3
dimethylborane → C#CC(C)B(C)C   17 ± 2   -139 ± 2
water → C=CC(=C)O   218 ± 1   -131 ± 1
formic acid → C=C/C=C/OC=O   153 ± 1   -121 ± 1
pyrrole → C=CC1=C[C@@H]2C=C[C@H]1N2   128 ± 3   -32 ± 3
methanethiol → C=C=CCSC   161 ± 2   -99 ± 2
silane → C=C=CC[SiH3]   162 ± 2   -128 ± 1
nitrone → C#CC1CCN(C)O1   47 ± 2   -117 ± 2
hydrogen bromide → C=C=CCBr   109 ± 2   -84 ± 2
boron trifluoride → C=C/C(F)=C/B(F)F   135 ± 2   -9 ± 2
ozone → C#CC1COOO1   19 ± 3   -212 ± 4
methylborane → C#CCCBC   -7 ± 2   -139 ± 2
dimethylamine → C=C/[C-]=C\[NH+](C)C   107 ± 2   99 ± 2
isoprene → C#CC1CC=C(C)CC1   90 ± 2   -180 ± 2
hydroxylamine → C=C/[C-]=C\[NH2+]O   137 ± 2   129 ± 2